Lowest calculated barriers found (gas phase, electronic energies; products apart; closed-shell steps only)

From C=C[C@]1(N=C)S[C@H]1C#N
* C=CC1=NCC(C#N)S1, barrier 148 ± 3 kJ/mol, reaction energy -119 ± 3 kJ/mol
* C=CC1=NCN=C=CS1, barrier 152 ± 3 kJ/mol, reaction energy +82 ± 3 kJ/mol
* C=CC(N=C)C(=S)C#N, barrier 190 ± 3 kJ/mol, reaction energy +19 ± 3 kJ/mol
* C=C/C(C=S)=N/CC#N, barrier 213 ± 9 kJ/mol, reaction energy +1 ± 3 kJ/mol
* C=N/C(=C/C)C(=S)C#N, barrier 250 ± 9 kJ/mol, reaction energy -3 ± 3 kJ/mol

From C[C@H]1O[C@](F)(Cl)C1=O
* C[C@@H]1O[C@]1(Cl)C(=O)F, barrier 205 ± 2 kJ/mol, reaction energy -14 ± 2 kJ/mol
* C[C@H]1O[C@]1(F)C(=O)Cl, barrier 220 ± 3 kJ/mol, reaction energy -1 ± 2 kJ/mol
* C=CC(=O)C(O)(F)Cl, barrier 251 ± 2 kJ/mol, reaction energy -48 ± 2 kJ/mol
* CC=O.O=C=C(F)Cl, barrier 268 ± 9 kJ/mol, reaction energy +154 ± 2 kJ/mol

From CS[C@]1(C(C)C)P[C@@H]1C
* CS/C(=C(\C)P)C(C)C, barrier 231 ± 9 kJ/mol, reaction energy +17 ± 3 kJ/mol
* CPC(C)C(=S)C(C)C, barrier 287 ± 3 kJ/mol, reaction energy -22 ± 3 kJ/mol
* CC(C)C1(C(C)C)PS1, barrier 382 ± 9 kJ/mol, reaction energy -65 ± 3 kJ/mol